Computed activation energies (gas phase, no zero-point energy; relative to separate molecules; closed-shell steps only; from a machine-learned potential, ±0.6 kcal/mol)

reactant: CC[C:2](=[CH2:1])[O:3]/C=[C:4](/C)NC
product: CC[C:2]#[CH:1].CN[CH:4](C)C=[O:3]
bonds: broken C1–H5, C2–O3; formed C4–H5
barrier: 60.7 kcal/mol

reactant: C=C(CC)O/C=C(/[CH3:1])[NH:2]C
product: C=C(CC)O/C=C(/[CH2-:1])[NH2+:2]C
bonds: broken C1–H3; formed N2–H3
barrier: 77.1 kcal/mol

---

reactant: O[NH2:3].SC[C:1]#[N:2]
product: O[NH:3][C:1](CS)=[NH:2]
bonds: broken N3–H4; formed C1–N3, N2–H4
barrier: 50.0 kcal/mol

reactant: N[OH:3].SC[C:1]#[N:2]
product: N[O:3][C:1](CS)=[NH:2]
bonds: broken O3–H4; formed C1–O3, N2–H4
barrier: 50.8 kcal/mol